Computed reactions, easiest found (gas phase, no zero-point energy; relative to separate molecules; products apart, ions in contact; closed-shell steps only)

C#N.CC(=O)OCN
1. CC(=O)OCNC=N; reaction energy -12.9 ± 0.6 kcal/mol, activation energy 58.2 ± 0.6 kcal/mol

* * *

C[C@H]1[C@H]2CC(=O)C[C@@H]12
1. CCC1=CCC(=O)C1; reaction energy -8.8 ± 0.3 kcal/mol, activation energy 66.4 ± 2.0 kcal/mol

* * *

C=CC=O.CS
1. CSC/C=C\O; reaction energy -16.2 ± 0.4 kcal/mol, activation energy 19.6 ± 0.5 kcal/mol
2. C=CC(O)SC; reaction energy -12.4 ± 0.4 kcal/mol, activation energy 34.3 ± 0.4 kcal/mol
3. CSCCC=O; reaction energy -20.9 ± 0.4 kcal/mol, activation energy 38.5 ± 0.5 kcal/mol
4. CSC(C)C=O; reaction energy -23.8 ± 0.4 kcal/mol, activation energy 44.3 ± 0.5 kcal/mol
5. O/C=C\CCS; reaction energy -14.0 ± 0.4 kcal/mol, activation energy 47.9 ± 0.4 kcal/mol

* * *

C#[N+][O-].O=C/C=C/C(=O)O
1. O=C[C@@H]1C=NO[C@H]1C(=O)O; reaction energy -37.2 ± 0.7 kcal/mol, activation energy 9.6 ± 0.7 kcal/mol
2. O=C/C=C/C(=O)O/C=N\O; reaction energy -21.8 ± 0.7 kcal/mol, activation energy 34.0 ± 0.7 kcal/mol

* * *

O=C/C=C\OC(F)(F)F.O=CO
1. O=CCC(OC=O)OC(F)(F)F; reaction energy -14.8 ± 0.8 kcal/mol, activation energy 32.4 ± 0.8 kcal/mol
2. O=COC(C=O)COC(F)(F)F; reaction energy -11.2 ± 0.8 kcal/mol, activation energy 45.8 ± 0.8 kcal/mol
3. OC(O)OC=C=COC(F)(F)F; reaction energy +26.8 ± 0.8 kcal/mol, activation energy 50.3 ± 0.8 kcal/mol
4. O=CC(C=O)C(O)OC(F)(F)F; reaction energy -6.3 ± 0.8 kcal/mol, activation energy 56.8 ± 0.9 kcal/mol
5. O=C=CC(OC(F)(F)F)C(O)O; reaction energy -2.3 ± 0.8 kcal/mol, activation energy 59.3 ± 0.8 kcal/mol

* * *

F.O=C/C=C/O
1. F.O=CCC=O; reaction energy 0.0 ± 0.4 kcal/mol, activation energy 25.3 ± 0.4 kcal/mol
2. O/C=C/C(O)F; reaction energy -4.9 ± 0.4 kcal/mol, activation energy 32.9 ± 0.4 kcal/mol
3. O=CCC(O)F; reaction energy -14.6 ± 0.4 kcal/mol, activation energy 40.4 ± 0.4 kcal/mol
4. O[C@@H]1C(F)[C@H]1O; reaction energy +20.7 ± 0.4 kcal/mol, activation energy 56.1 ± 0.5 kcal/mol
5. O=CC(F)CO; reaction energy -2.4 ± 0.4 kcal/mol, activation energy 64.2 ± 0.4 kcal/mol

* * *

O=C/C=C/Oc1ccccc1.[SiH4]
1. [SiH3]O/C=C\COc1ccccc1; reaction energy -37.4 ± 0.8 kcal/mol, activation energy 26.9 ± 0.9 kcal/mol
2. O/C=C\C([SiH3])Oc1ccccc1; reaction energy -14.4 ± 0.9 kcal/mol, activation energy 36.6 ± 0.8 kcal/mol
3. [SiH3]OC/C=C/Oc1ccccc1; reaction energy -35.0 ± 0.8 kcal/mol, activation energy 37.4 ± 0.8 kcal/mol
4. C=CC=O.[SiH3]Oc1ccccc1; reaction energy -33.0 ± 0.8 kcal/mol, activation energy 51.2 ± 0.9 kcal/mol
5. [SiH3]O/C=C/COc1ccccc1; reaction energy -36.9 ± 0.8 kcal/mol, activation energy 58.8 ± 0.8 kcal/mol

* * *

CCC1=C(C)C=CNC1
1. CCC1CN=CC=C1C; reaction energy -1.4 ± 0.6 kcal/mol, activation energy 46.4 ± 0.6 kcal/mol
2. C=C(CC)/C(C)=C\C=N; reaction energy +12.9 ± 0.6 kcal/mol, activation energy 51.2 ± 0.6 kcal/mol
3. CCC1=CNCC=C1C; reaction energy +0.5 ± 0.6 kcal/mol, activation energy 53.8 ± 0.6 kcal/mol
4. C/C=C1\CNCC=C1C; reaction energy +3.7 ± 0.6 kcal/mol, activation energy 64.2 ± 0.6 kcal/mol
5. CCC12CN1CC=C2C; reaction energy +15.7 ± 0.6 kcal/mol, activation energy 70.7 ± 0.7 kcal/mol
6. CC1=CCNCC12CC2; reaction energy +13.1 ± 0.6 kcal/mol, activation energy 78.1 ± 0.7 kcal/mol
7. CCC1C=[NH+][CH-]C=C1C; reaction energy +20.4 ± 0.6 kcal/mol, activation energy 79.2 ± 2.1 kcal/mol

* * *

C#C/C=C/C=O.CN(C)C
1. C#CC(/C=C\O)CN(C)C; reaction energy -15.3 ± 0.7 kcal/mol, activation energy 45.7 ± 2.1 kcal/mol
2. C#CC(/C=C/O)[N+]([CH2-])(C)C; reaction energy +51.1 ± 0.7 kcal/mol, activation energy 67.2 ± 0.7 kcal/mol

* * *

CN=[N+]=[N-].CS(=O)(=O)CN
1. CN1N=NOS1(C)(=O)CN; reaction energy +58.6 ± 0.7 kcal/mol, activation energy 59.7 ± 0.7 kcal/mol
2. CN=[N+]=NCN.CS(=O)[O-]; reaction energy +53.1 ± 2.1 kcal/mol, activation energy 64.4 ± 2.1 kcal/mol
3. CN1N=NS(C)(=O)(CN)O1; reaction energy +71.5 ± 0.7 kcal/mol, activation energy 84.2 ± 0.7 kcal/mol

* * *

CSC/C(Br)=C(\C)F
1. C=C(Br)C(C)F.C=S; reaction energy +26.4 ± 0.6 kcal/mol, activation energy 46.4 ± 0.6 kcal/mol
2. C=C(F)C(=C)Br.CS; reaction energy +22.8 ± 0.6 kcal/mol, activation energy 55.8 ± 0.6 kcal/mol
3. C=C(Br)C(C)(F)SC; reaction energy -1.2 ± 0.6 kcal/mol, activation energy 60.4 ± 2.1 kcal/mol
4. Br.CSC=C=C(C)F; reaction energy +29.9 ± 0.6 kcal/mol, activation energy 73.6 ± 0.6 kcal/mol
5. C=C=C(Br)CSC.F; reaction energy +28.7 ± 0.6 kcal/mol, activation energy 78.9 ± 0.6 kcal/mol
6. CSC/C(C)=C(/F)Br; reaction energy +1.6 ± 0.6 kcal/mol, activation energy 117.7 ± 0.6 kcal/mol

* * *

C#CC/C=C/C=O.CS
1. C#CCCC(C=O)SC; reaction energy -23.1 ± 0.6 kcal/mol, activation energy 42.8 ± 2.1 kcal/mol
2. CS/C=C/C/C=C/C=O; reaction energy -36.4 ± 0.6 kcal/mol, activation energy 52.9 ± 0.6 kcal/mol